Loss of ethylene, calculated barrier and reaction energy (gas phase, electronic energies; products apart; closed-shell steps only)

(barrier, reaction energy; kcal/mol)
CCN=C=C=NB1CO1 | C=C.N#C/C=N/B1CO1 | 28.2 ± 0.6 | -14.2 ± 0.6
CCOC1=CC1C | C=C.CC1CC1=O | 47.5 ± 0.3 | -2.5 ± 0.3
CCCC(C)=C=C=S | C=C.C=C(C)C=C=S | 55.9 ± 0.6 | 17.7 ± 0.6
CCN1N=CCOC1C | C=C.CC1N=NCCO1 | 66.1 ± 0.6 | 29.9 ± 0.6
C=CCN(CC)OCC | C=C.C=CCN(O)CC | 66.2 ± 0.6 | 19.3 ± 0.6
C/C=C(\[SiH3])OCC | C/C=C(/O)[SiH3].C=C | 70.5 ± 0.5 | 19.0 ± 0.5